Easiest reactions found, calculated (electronic energies, gas phase; reactants and products apart)

{"reactant": "CC#CC(=O)F.O=CC1=CC1=O", "reactions_kcal_mol": [{"product": "CC1=C(C(=O)F)C1(C=O)C=C=O", "barrier": 22, "reaction_energy": -41, "error": 1}]}

{"reactant": "O=C1CC2N(S)N2C1", "reactions_kcal_mol": [{"product": "O=C1CNC(N=S)C1", "barrier": 30, "reaction_energy": -15, "error": 2}, {"product": "O=C1C=NC(NS)C1", "barrier": 39, "reaction_energy": -33, "error": 1}, {"product": "O=C1C[CH-]/[N+](=N/S)C1", "barrier": 39, "reaction_energy": 7, "error": 1, "type": "ring opening"}, {"product": "C=NC1CC(=O)N1S", "barrier": 52, "reaction_energy": -24, "error": 2}, {"product": "O=C1CN=C(N=S)C1.[H][H]", "barrier": 54, "reaction_energy": 13, "error": 2, "type": "loss of hydrogen"}, {"product": "OC1=CC2N(S)N2C1", "barrier": 77, "reaction_energy": 11, "error": 1, "type": "[1,3] hydrogen shift"}, {"product": "OC1=CN2C(C1)N2S", "barrier": 78, "reaction_energy": 13, "error": 1, "type": "[1,3] hydrogen shift"}]}